Hydrogen shift, calculated barrier and reaction energy (gas phase, no zero-point energy; closed-shell steps only; from a machine-learned potential)

barrier, reaction energy in kcal/mol
CC1=NC(=C=O)CN=C1F | CC1[N-]C(=C=O)C=[N+]=C1F | 57.1 ± 0.7 | 30.8 ± 0.8
N[C@H]1BN[C@@H]([SiH3])[C@@H]1F | N[C@H]1[BH2-][NH+]=C([SiH3])[C@@H]1F | 63.7 ± 0.6 | 25.7 ± 0.6
CC1=C([SiH3])N(C)C(CO)O1 | CC1OC(CO)=[N+](C)[C-]1[SiH3] | 63.9 ± 0.7 | 31.4 ± 0.7
CS(=O)(=O)c1ccc(S)cc1 | CS(=O)(=O)C1=CCC(=S)C=C1 | 65.8 ± 0.8 | 24.6 ± 0.8
C/C(Br)=C1/CCNC1 | C/C(Br)=C1/[CH-]C[NH2+]C1 | 68.4 ± 0.6 | 56.5 ± 0.6
O=Cc1ccc(O)cc1 | O=CC1=CCC(=O)C=C1 | 72.2 ± 0.4 | 19.1 ± 0.4
C[C@H]1BNC[C@]1(C=O)C(=O)Cl | C[C@H]1[BH2-][NH+]=C[C@]1(C=O)C(=O)Cl | 72.4 ± 0.8 | 28.9 ± 0.8
C=Cc1ccc(O)cc1 | C=CC1=CCC(=O)C=C1 | 72.4 ± 0.4 | 17.7 ± 0.4
COCc1ccc(O)cc1 | COCC1=CCC(=O)C=C1 | 72.9 ± 0.4 | 17.6 ± 0.4
CC(=O)Nc1ccc(C2CO2)cc1 | CC(=O)/N=C1\C=CC(C2CO2)=CC1 | 82.7 ± 0.9 | 33.5 ± 0.9
C[C@]1(O)CCN[C@H]1Cl | C[C@]1(O)[CH-]C[NH2+][C@H]1Cl | 83.5 ± 0.6 | 74.3 ± 0.6
CC(=O)Cc1ccc(CCO)cc1 | CC(=O)/C=C1/C=CC(CCO)=CC1 | 93.3 ± 0.6 | 25.9 ± 0.5